Computed reactions and their energies (gas phase, electronic energies; relative to separate molecules; products apart, ions in contact; from a machine-learned potential)

reactant: FC/C=N\C#C[CH:2]([OH:1])[SH:3]
product: FC/C=N\C#C[CH:2]=[S:3].[OH2:1]
bonds: broken O1–C2, S3–H4; formed O1–H4
reaction energy: +8.0 ± 0.6 kcal/mol

reactant: OC(S)[C:1]#C/N=C\[CH2:2]F
product: OC(S)[CH:1]=C=N/C=[CH:2]/F
bonds: broken C2–H3; formed C1–H3
reaction energy: -10.8 ± 0.6 kcal/mol

reactant: O[CH:1](S)[C:2]#C/N=C\CF
product: O/[C:1](S)=[CH:2]\[C]/N=C/CF
bonds: broken C1–H3; formed C2–H3
reaction energy: -4.2 ± 0.6 kcal/mol

---

reactant: O=C[C@@:1]1([Cl:2])[C@H]2C[C@H](C2)N[CH2:3]1
product: O=C[C:1]1=[CH:3]N[C@H]2C[C@@H]1C2.[ClH:2]
bonds: broken C1–Cl2, C3–H4; formed Cl2–H4
reaction energy: +4.1 ± 0.7 kcal/mol

reactant: O=C[C@]1(Cl)C[NH:1][C@H]2C[C@@H]1[CH2:2]2
product: O=C[C@]1(Cl)C[NH2+:1][C@H]2C[C@@H]1[CH-:2]2
bonds: broken C2–H3; formed N1–H3
reaction energy: +71.4 ± 0.7 kcal/mol

reactant: O=C[C@]1(Cl)C[NH:1][C@@H]2C[C@H]1[CH2:2]2
product: O=C[C@]1(Cl)C[NH2+:1][C@@H]2C[C@H]1[CH-:2]2
bonds: broken C2–H3; formed N1–H3
reaction energy: +77.0 ± 0.7 kcal/mol

reactant: O=C[C@]1(Cl)C[NH:1][C@@H:2]2C[C@H]1[CH2:3]2
product: O=C[C@]1(Cl)C[N:1]=[CH:2]C[C@H]1[CH3:3]
bonds: broken N1–H4, C2–C3; formed C3–H4
reaction energy: -16.0 ± 0.7 kcal/mol

---

reactant: C[C@H]1S[NH:2][C@@H]1O.S=NC1=[C:1]2CC12
product: CC1S[NH+:2]([C:1]23CC2/C3=N/[S-])C1O
bonds: formed C1–N2
reaction energy: -34.9 ± 2.2 kcal/mol

reactant: C1C2C(N=[S:1])=[C:2]12.C[C@H]1SN[C@@H]1[OH:3]
product: C[C@H]1SN[C@@H]1[O:3][S:1]/N=C1/[C@H]2C[C@@H:2]12
bonds: broken O3–H4; formed S1–O3, C2–H4
reaction energy: -53.1 ± 2.2 kcal/mol

reactant: C[C@H]1SN[C@@H:2]1O.S=NC1=[C:1]2CC12
product: CC1S[NH+]=[C:2]1O.[S-]/N=C1/[C@H]2C[C@@H:1]12
bonds: broken C2–H3; formed C1–H3
reaction energy: +2.1 ± 2.2 kcal/mol